Calculated reactions, lowest barriers found (gas phase, electronic energies; products apart; closed-shell steps only)

# CC(=O)N(C(C)=S)C(C)(O)Cl
1. CC(=O)/N=C(\C)S.CC(=O)Cl; ΔE = 5.1 ± 0.8 kcal/mol, Ea = 17.9 ± 0.8 kcal/mol
2. CC(=O)N(C(C)=O)C(C)=S.Cl; ΔE = 0.2 ± 0.8 kcal/mol, Ea = 21.1 ± 0.8 kcal/mol  (loss of hydrogen chloride)


# CC(C[SiH3])C(=O)OCF
1. C[C@H]1C[SiH2]O[C@H]1OCF; ΔE = -22.2 ± 0.6 kcal/mol, Ea = 48.9 ± 0.6 kcal/mol
2. CC(C=O)C[SiH2]OCF; ΔE = -16.2 ± 0.6 kcal/mol, Ea = 50.6 ± 0.6 kcal/mol
3. C=O.CC(C[SiH3])C(=O)F; ΔE = 19.0 ± 0.6 kcal/mol, Ea = 52.8 ± 0.6 kcal/mol  (loss of formaldehyde)
4. C=O.CC(C=O)C[SiH2]F; ΔE = -13.3 ± 0.6 kcal/mol, Ea = 55.3 ± 0.7 kcal/mol  (loss of formaldehyde)
5. CC1CCOC1=O.F[SiH3]; ΔE = -34.2 ± 0.6 kcal/mol, Ea = 76.0 ± 0.6 kcal/mol
6. C/C(C[SiH3])=C(/O)OCF; ΔE = 23.0 ± 0.6 kcal/mol, Ea = 78.8 ± 0.6 kcal/mol  ([1,3] hydrogen shift)
7. C[C@H]1C[SiH2][C@]1(O)OCF; ΔE = 22.6 ± 0.6 kcal/mol, Ea = 80.9 ± 0.6 kcal/mol
8. C=CC.C=O.F[SiH3].[C-]#[O+]; ΔE = 19.8 ± 0.6 kcal/mol, Ea = 92.1 ± 0.6 kcal/mol
9. CC([C]O)C[SiH3].O=CF; ΔE = 69.2 ± 0.6 kcal/mol, Ea = 98.8 ± 0.6 kcal/mol


# C/C=C/C(C)(N)OCC
1. CC/C=C(/C)N.CC=O; ΔE = 6.5 ± 0.6 kcal/mol, Ea = 43.5 ± 0.6 kcal/mol  (loss of acetaldehyde)
2. C/C=C/C(C)=N.CCO; ΔE = 11.8 ± 0.6 kcal/mol, Ea = 49.7 ± 0.6 kcal/mol  (loss of ethanol)
3. C/C=C/[C-](C)[NH3+].CC=O; ΔE = 72.8 ± 0.7 kcal/mol, Ea = 76.9 ± 0.7 kcal/mol  (loss of acetaldehyde)
4. C=C(/C=C/C)OCC.N; ΔE = 13.8 ± 0.6 kcal/mol, Ea = 77.1 ± 0.6 kcal/mol  (loss of ammonia)
5. C=CC.CCOC(C)=N; ΔE = 9.5 ± 0.6 kcal/mol, Ea = 90.0 ± 0.7 kcal/mol  (loss of propene)
6. C.C/C=C/C(=N)OCC; ΔE = 4.2 ± 0.6 kcal/mol, Ea = 96.4 ± 2.1 kcal/mol  (loss of methane)
7. C[C@H]1CCO[C@](C)(N)C1; ΔE = -21.3 ± 0.6 kcal/mol, Ea = 101.8 ± 0.6 kcal/mol


# CCCC1=C([C]OC)C1
1. CO[C@H]1C2=C(C2)C[C@@H]1C; ΔE = -27.4 ± 0.4 kcal/mol, Ea = 37.9 ± 0.4 kcal/mol
2. CCCC1=C(C(C)=O)C1; ΔE = -64.4 ± 0.4 kcal/mol, Ea = 50.4 ± 0.4 kcal/mol  ([1,2] shift of a group)


# OCC(F)OC(=S)SS
1. F[C@H]1CO[C@](S)(SS)O1; ΔE = 0.1 ± 0.6 kcal/mol, Ea = 39.9 ± 0.6 kcal/mol
2. O/C=C/F.O=C(S)SS; ΔE = 18.8 ± 0.6 kcal/mol, Ea = 46.6 ± 0.6 kcal/mol
3. FC1COC(=S)O1.SS; ΔE = 6.7 ± 0.6 kcal/mol, Ea = 57.7 ± 0.6 kcal/mol
4. FC(=S)SS.O=CCO; ΔE = 19.5 ± 0.6 kcal/mol, Ea = 67.1 ± 0.6 kcal/mol


# CC1=C(N)CNC1
1. C=C1CNCC1=N.[H][H]; ΔE = 34.5 ± 0.5 kcal/mol, Ea = 65.5 ± 0.5 kcal/mol  (loss of hydrogen)
2. C[C@H]1CN2C[C@@]12N; ΔE = 28.9 ± 0.5 kcal/mol, Ea = 75.0 ± 0.6 kcal/mol
3. C[C@]12CN[C@H]1[C@H]2N; ΔE = 35.1 ± 0.5 kcal/mol, Ea = 78.4 ± 2.1 kcal/mol
4. CNCC(C)=C=N; ΔE = 24.1 ± 0.5 kcal/mol, Ea = 104.5 ± 0.5 kcal/mol


# CC1(CO)OC(=N)S1
1. CC(=S)CO.N=C=O; ΔE = -1.8 ± 0.6 kcal/mol, Ea = 35.4 ± 0.6 kcal/mol  (retro-[2+2] cycloaddition)
2. CC(=O)CO.N=C=S; ΔE = -0.2 ± 0.6 kcal/mol, Ea = 39.5 ± 0.6 kcal/mol  (retro-[2+2] cycloaddition)


# COCNC(F)=C=O
1. C=[NH+]/C(F)=C(/[O-])OC; ΔE = -12.7 ± 0.6 kcal/mol, Ea = 26.1 ± 0.6 kcal/mol  ([1,4] shift of a group)
2. CO/C=[NH+]\C(F)=C\[O-]; ΔE = 12.4 ± 0.6 kcal/mol, Ea = 36.1 ± 0.6 kcal/mol  ([1,4] hydrogen shift)
3. C=NC(F)=C=O.CO; ΔE = 14.1 ± 0.6 kcal/mol, Ea = 58.0 ± 0.6 kcal/mol  (loss of methanol)
4. CC1(F)NCOC1=O; ΔE = -58.6 ± 0.6 kcal/mol, Ea = 71.5 ± 2.1 kcal/mol